Isomers, calculated energies in kJ/mol (gas phase, no zero-point energy; best shapes found; ±3 kJ/mol)

NC1=NCC=CS1 < C#CCNC(N)=S < C=C=CSC(=N)N < C#CCNC(=N)S < C#CC/N=C(\N)S < C#CC[NH2+]C(=N)[S-] < C#CC/N=C(/[NH3+])[S-]
0, 100, 122, 154, 156, 212, 217

Cc1ccc(NC(=S)NF)cc1 < Cc1ccc(/N=C(/S)NF)cc1 < Cc1ccc([NH2+]/C([S-])=N/F)cc1 < Cc1ccc([NH2+]/C([S-])=N\F)cc1 < Cc1ccc(/N=C(\[S-])[NH2+]F)cc1
0, 61, 98, 102, 130

CSNC(=S)Nc1ccco1 < CS/N=C(/S)Nc1ccco1 < CS/N=C([S-])/[NH+]=C1\CC=CO1 < CS/N=C(\[S-])[NH2+]c1ccco1 < CSN/C([S-])=N/c1ccc[oH+]1
0, 52, 128, 139, 254

CCSC1(C)C=C(C)SC1 < CC#CC(C)(CS)SCC < C[C-]1[SH+]CC2(C)SCCC12
0, 138, 190

CONC(=N)SF < CONC(=S)NF < CON/C(S)=N\F < CO/N=C(/S)NF
0, 126, 132, 167

CCOC(Cl)N(C)/N=C/NN < CCOC(Cl)N(C)N/C=N/N < CCOC(Cl)[NH+](C)/N=[C-]/NN < CCOC(Cl)N(C)/N=[C-]/N[NH3+]
0, 9, 190, 285